[4+2] cycloaddition: 17 computed examples (electronic energies, gas phase; relative to separate molecules; machine-learned potential, ±0.7 kcal/mol)

(reaction energy; kcal/mol)
C=CC(=C)OC.N=CC(F)(F)F → COC1=CCNC(C(F)(F)F)C1: -38
N=CB(O)O.Nc1ccccc1 → NC1=C[C@@H]2C=C[C@H]1N[C@H]2B(O)O: 12
C=CC(=C)OC.N=CC(F)(F)F → COC1=CCC(C(F)(F)F)NC1: -38
C=P.N=Cc1ccc(Cl)cc1 → N=C[C@]12C=C[C@](Cl)(C=C1)CP2: -5
C1=CCC=C1.N=C[SiH3] → [SiH3][C@@H]1N[C@@H]2C=C[C@H]1C2: -19
C=C/C=C/OC.N=CC1CO1 → CO[C@@H]1C=CC[C@H]([C@H]2CO2)N1: -31
C=P.N=Cc1ccncc1 → C1=CC2=CNPCC2C=N1: -24
C=C(C)C=N.c1cc[nH]c1 → C[C@@]1(C=N)C[C@@H]2C=C[C@H]1N2: 0
C=CCC=N.c1ccncc1 → N=CC[C@@H]1C[C@H]2C=C[C@@H]1N=C2: -6
C#N.N=Cc1cccs1 → C1=CC2C=NNC=C2S1: 11
C=CC(=C)C.N=CC(N)=O → CC1=CCC(C(N)=O)NC1: -33
C=C=C=C(Cl)Cl.N=CC1NO1 → ClC1(Cl)C#CCN[C@@H]1[C@H]1NO1: -6
N=CCN.c1ccoc1 → NC[C@@H]1N[C@@H]2C=C[C@H]1O2: 0
C=CC(=C)C.C=CC=N → C=CC1(C)CC=CNC1: -31
C=C/C=C/OC.N=CF → CO[C@@H]1C=CC[C@H](F)N1: -31
C#N.N=Cc1cccs1 → N=C[C@@]12C=C[C@@H](C=N1)S2: 24
CC(C)C=N.c1ccncc1 → CC(C)[C@@H]1N[C@H]2C=C[C@@H]1N=C2: 9